Easiest reactions found, calculated (gas phase, no zero-point energy; products apart; closed-shell steps only; ±0.8 kcal/mol)

Start: CC(=O)NCCCC(F)(F)F
- C/C(O)=N\CCCC(F)(F)F: reaction energy 13.1 kcal/mol; barrier 47.2 kcal/mol
- C=CCC(F)(F)F.CC(=N)O: reaction energy 32.0 kcal/mol; barrier 62.6 kcal/mol
- C=C(O)NCCCC(F)(F)F: reaction energy 25.4 kcal/mol; barrier 67.9 kcal/mol
- CC(=O)NCCC=C(F)F.F: reaction energy 32.4 kcal/mol; barrier 74.1 kcal/mol
- C.O=C=NCCCC(F)(F)F: reaction energy 16.6 kcal/mol; barrier 86.9 kcal/mol
- C=CCC(F)(F)F.CC(N)=O: reaction energy 21.4 kcal/mol; barrier 89.0 kcal/mol
- C=NC(C)=O.CCC(F)(F)F: reaction energy 32.3 kcal/mol; barrier 103.8 kcal/mol


Start: C=C[C@H](CF)[C@](C)(CO)SC
- C/C=C/CF.C=C(CO)SC: reaction energy 20.4 kcal/mol; barrier 58.9 kcal/mol
- C=CC(=C)C(C)(CO)SC.F: reaction energy 9.7 kcal/mol; barrier 62.7 kcal/mol
- C=CC(CF)C(=C)CO.CS: reaction energy 24.0 kcal/mol; barrier 70.6 kcal/mol
- C=C[C@H](CF)[C@@H](C)SC.C=O: reaction energy 19.5 kcal/mol; barrier 91.5 kcal/mol
- CS[C@]1(CO)CCC[C@@H]1CF: reaction energy -18.2 kcal/mol; barrier 105.6 kcal/mol